Computed reactions and their energies (gas phase, no zero-point energy; products apart; ±0.6 kcal/mol)

{
  "reactant": "CCC(C)/C=N/CO",
  "reactions_kcal_mol": [
    {
      "product": "C=O.CCC(C)C=N",
      "reaction_energy": 18,
      "type": "loss of formaldehyde"
    },
    {
      "product": "CC/C(C)=C\\NCO",
      "reaction_energy": 1,
      "type": "[1,3] hydrogen shift"
    }
  ]
}


{
  "reactant": "CC1=CCSN1C(=O)F",
  "reactions_kcal_mol": [
    {
      "product": "C/C(=N\\C(=O)F)C1CS1",
      "reaction_energy": 2,
      "type": "[1,3] shift of a group"
    },
    {
      "product": "C/C(=N/C(=O)F)C1CS1",
      "reaction_energy": 3,
      "type": "[1,3] shift of a group"
    },
    {
      "product": "Cc1ccsn1.O=CF",
      "reaction_energy": -1
    },
    {
      "product": "CC1=N[C@@]2(F)O[C@@H]1CS2",
      "reaction_energy": 8
    },
    {
      "product": "C=C=CCS/N=C(/O)F",
      "reaction_energy": 43
    },
    {
      "product": "C[C@@]12C=CSN1[C@@]2(O)F",
      "reaction_energy": 31
    }
  ]
}


{
  "reactant": "CC[C@@H](C)[C@](N)(F)[C@H](C)Cl",
  "reactions_kcal_mol": [
    {
      "product": "CC[C@@H](C)C(=N)[C@H](C)Cl.F",
      "reaction_energy": 14,
      "type": "loss of hydrogen fluoride"
    },
    {
      "product": "CCC(C)C(=N)F.CCCl",
      "reaction_energy": 17
    }
  ]
}